Loss of methylamine, calculated (gas phase, electronic energies; products apart; closed-shell steps only)

barrier, reaction energy in eV
CNC(C)(O)CC=S>>CC(=O)CC=S.CN  1.60 ± 0.02  +0.52 ± 0.02
CN[C@H](O)[C@](C)(C=O)ON>>CC(C=O)(C=O)ON.CN  1.78 ± 0.03  +0.92 ± 0.03
C=C[C@H]1CC[C@H]1C(=N)NC>>C=C[C@H]1CC[C@H]1C#N.CN  2.90 ± 0.03  +0.61 ± 0.03
CCC1=C(C)CC1(C)NC>>C=C1CC(C)=C1CC.CN  3.11 ± 0.03  +0.87 ± 0.03
C#CCCC(N)(CN)CN>>C#CCCC(=N)CN.CN  4.54 ± 0.03  +0.78 ± 0.03
C#CCCC(N)(CN)CN>>C#CC/C=C(\N)CN.CN  4.54 ± 0.09  +0.83 ± 0.03